Calculated reaction path (gas phase, no zero-point energy; from a machine-learned potential, ±6 kJ/mol)

C[C@]12C[C@H](C=C1F)C2 → CC1=C(F)[C@H]2C[C@H]2C1 ([1,3] shift of a group)

Start (Å)
C 0.20 -1.81 0.87
C 0.08 -0.46 0.22
C -0.96 0.63 0.64
C -0.53 1.25 -0.72
C 0.96 1.56 -0.45
C 1.32 0.43 0.16
F 2.50 0.06 0.66
C -0.44 -0.22 -1.23
H -0.76 -2.33 0.84
H 0.94 -2.42 0.36
H 0.51 -1.71 1.91
H -0.75 1.20 1.54
H -1.98 0.25 0.64
H -1.11 2.01 -1.23
H 1.51 2.44 -0.70
H 0.24 -0.43 -2.05
H -1.42 -0.68 -1.40

Saddle point (Å), 149 kJ/mol above the start
C 0.90 -1.86 0.85
C 0.22 -0.61 0.42
C -1.09 -0.54 -0.35
C -0.91 0.91 -0.75
C -0.45 1.59 0.51
C 0.32 0.63 1.10
F 1.17 0.81 2.11
C 0.36 0.86 -1.58
H 1.83 -1.65 1.37
H 1.11 -2.50 -0.01
H 0.25 -2.42 1.53
H -1.12 -1.20 -1.21
H -1.94 -0.75 0.31
H -1.76 1.39 -1.25
H -0.47 2.64 0.73
H 0.27 0.75 -2.66
H 1.24 1.37 -1.22

Product (Å), -84 kJ/mol from the start
C 0.73 -1.90 1.28
C 0.17 -0.68 0.63
C -0.89 -0.72 -0.44
C -1.01 0.72 -0.91
C -0.11 1.58 -0.04
C 0.53 0.58 0.85
F 1.45 0.99 1.74
C 0.20 1.38 -1.50
H 1.47 -1.64 2.03
H 1.20 -2.56 0.55
H -0.06 -2.48 1.77
H -0.61 -1.39 -1.26
H -1.84 -1.08 -0.04
H -1.97 1.10 -1.21
H -0.40 2.54 0.34
H 0.03 2.22 -2.16
H 1.06 0.77 -1.74

Bond lengths, start to saddle to product (Å; atoms in order): C2-C8 1.56, 2.48, 2.97; C5-C8 2.39, 2.36, 1.51